Computed reactions and their energies (gas phase, no zero-point energy; relative to separate molecules; ±0.8 kcal/mol)

reaction, reaction energy (kcal/mol)
C=C1NCC1=N.O=C(O)C1OS1>>C[C@]1(OC(=O)[C@@H]2OS2)NCC1=N,-17.7
C=C1NCC1=N.O=C(O)C1OS1>>C=[C-][NH2+]CC(=N)OC(=O)C1OS1,37.3
C=C1NCC1=N.O=C(O)C1OS1>>NC1=C(CC2(C(=O)O)OS2)NC1,-21.1